Isomers, calculated energies in kcal/mol (gas phase, no zero-point energy; best shapes found; ±0.6 kcal/mol)

C#C/C(=C\C=S)C(C)O  0.0
C#CC(=C=CS)C(C)O  19.4
C=C1C(C=S)=C1C(C)O  23.1

---

ON/C=C1\CON=C1Br  0.0
O/N=C(/Br)C1=CONC1  0.6
BrC1=NOC12CNOC2  16.8
BrC1=NO[C@@H]2ONC[C@@H]12  19.3
O=N/C(Br)=C1/CNOC1  21.7
O/N=C(/Br)C12CON1C2  35.0

---

CB[C@@H]1OC[C@H](N)[C@H]1N  0.0
CBCOCC(N)C=N  14.6
CBC(C=N)OCCN  16.3

---

C/C(O)=C/CP(C)C  0.0
C=CC(C)(O)P(C)C  8.3
C[C@@H]1O[C@@]1(C)P(C)C  15.5